Calculated reactions, lowest barriers found (gas phase, no zero-point energy; reactants and products apart; closed-shell steps only; from a machine-learned potential)

CC(C)C(P)OC(=O)C=O
- CC(C)C=P.O=CC(=O)O: energy change 12.4 ± 0.7 kcal/mol; barrier 56.3 ± 0.7 kcal/mol
- CC(C)=CP.O=CC(=O)O: energy change 11.5 ± 0.7 kcal/mol; barrier 59.1 ± 0.7 kcal/mol
- CC(C)C(P)O[C]O.[C-]#[O+]: energy change 41.1 ± 0.7 kcal/mol; barrier 63.9 ± 0.7 kcal/mol  (loss of carbon monoxide)
- C[C@H]1C[C@@](O)(C=O)O[C@H]1P: energy change 0.2 ± 0.7 kcal/mol; barrier 86.5 ± 0.7 kcal/mol

CC[C@H]1CCO[C@@H]1Br
- Br.CCC1=COCC1: energy change 21.0 ± 0.6 kcal/mol; barrier 33.3 ± 0.6 kcal/mol  (loss of hydrogen bromide)
- CC[C@@H]1OCC[C@H]1Br: energy change 1.6 ± 0.6 kcal/mol; barrier 64.0 ± 0.6 kcal/mol
- CC[C@@H]1CO[C@@H](Br)C1: energy change -0.5 ± 0.6 kcal/mol; barrier 67.7 ± 0.6 kcal/mol
- C=C[C@H](CC)[C@H](O)Br: energy change 10.1 ± 0.6 kcal/mol; barrier 83.1 ± 0.6 kcal/mol
- CC/C(=C\Br)CCO: energy change 14.1 ± 0.6 kcal/mol; barrier 89.8 ± 0.6 kcal/mol

C=C(CC)NS.O=C1C=C[C]S1
- CC/C(CC1(O)C=C[C]S1)=N\S: energy change -22.4 ± 2.2 kcal/mol; barrier 8.1 ± 2.2 kcal/mol  (addition)
- CC/C(CC1(O)C=C[C]S1)=N/S: energy change -17.9 ± 2.2 kcal/mol; barrier 23.7 ± 2.2 kcal/mol  (addition)

O=C1OC(=S)CCC1Cl
- O=C1OC(S)=CCC1Cl: energy change 6.5 ± 0.6 kcal/mol; barrier 59.0 ± 0.6 kcal/mol  ([1,3] hydrogen shift)
- O=C(O)C(Cl)CC=C=S: energy change 12.2 ± 0.6 kcal/mol; barrier 59.2 ± 0.6 kcal/mol
- O=C=C(Cl)CCC(=O)S: energy change 21.0 ± 0.6 kcal/mol; barrier 59.3 ± 0.6 kcal/mol
- O=C(Cl)C1CCC(=S)O1: energy change 1.9 ± 0.6 kcal/mol; barrier 60.6 ± 0.6 kcal/mol
- O=C=C(Cl)CCC(O)=S: energy change 23.6 ± 0.6 kcal/mol; barrier 63.5 ± 0.7 kcal/mol
- OC1=C(Cl)CCC(=S)O1: energy change 14.5 ± 0.6 kcal/mol; barrier 77.0 ± 0.6 kcal/mol  ([1,3] hydrogen shift)

C=C(Br)/C(F)=N\C#CCl
- FC1=C(Br)CC(Cl)=C=N1: energy change 4.2 ± 0.7 kcal/mol; barrier 32.0 ± 0.6 kcal/mol  (ring closure (ring of 6))
- C=C=C(F)N=C=C(Cl)Br: energy change 13.6 ± 0.6 kcal/mol; barrier 53.9 ± 0.6 kcal/mol  ([1,5] shift of a group)

N=CC1(S)CNO1
- N=CC(=S)CNO: energy change -13.2 ± 0.5 kcal/mol; barrier 33.7 ± 0.5 kcal/mol
- N=CC(=[SH+])CN[O-]: energy change 10.4 ± 2.1 kcal/mol; barrier 36.6 ± 2.1 kcal/mol  (ring opening)
- C=N.N=CC(=O)S: energy change -37.1 ± 0.5 kcal/mol; barrier 39.5 ± 2.1 kcal/mol  (retro-[2+2] cycloaddition)
- N[C@H]1S[C@@]12CNO2: energy change 0.0 ± 0.5 kcal/mol; barrier 59.1 ± 0.5 kcal/mol